Easiest reactions found, calculated (gas phase, electronic energies; reactants and products apart; closed-shell steps only; machine-learned potential, ±0.03 eV)

reaction, reaction energy, barrier (eV)
CCONCF.ClCBr>>CCON(CF)CBr.Cl  -0.17  2.49